Calculated reactions (electronic energies, gas phase; products apart; closed-shell steps only)

reactant: C1CCC([S:3][CH2:2][SH:1])=NC1
product: C1CCC([SH:3])=NC1.[S:1]=[CH2:2]
bonds: broken S1–H4, C2–S3; formed S3–H4
barrier: 49 ± 1 kcal/mol
reaction energy: 28 ± 1 kcal/mol

reactant: C1CC[N:4]=C([S:3][CH2:2][SH:1])C1
product: C1CC[N:4]2[C-](C1)[S+:3]([SH:1])[CH2:2]2
bonds: broken S1–C2; formed S1–S3, C2–N4
barrier: 54 ± 1 kcal/mol
reaction energy: 44 ± 1 kcal/mol

reactant: S[CH2:1][S:2]C1=[N:3]CCCC1
product: S[CH2:1][N:3]1CCCCC1=[S:2]
bonds: broken C1–S2; formed C1–N3
barrier: 58 ± 1 kcal/mol
reaction energy: -8 ± 1 kcal/mol

reactant: C1CN=[C:4]([S:3][CH2:2][SH:1])[CH2:5]C1
product: C(CN=[C:4]=[S:3])C[CH3:5].[S:1]=[CH2:2]
bonds: broken S1–H6, C2–S3, C4–C5; formed C5–H6
barrier: 88 ± 1 kcal/mol
reaction energy: 28 ± 1 kcal/mol


reactant: C=CC(CC)[S:1][C:2](C)(C)[OH:3]
product: C=CC(CC)[SH:1].C[C:2](C)=[O:3]
bonds: broken S1–C2, O3–H4; formed S1–H4
barrier: 46 ± 1 kcal/mol
reaction energy: 10 ± 1 kcal/mol

reactant: CC[CH:2](C=[CH2:1])[S:3][C:4](C)(C)[OH:5]
product: CC/[CH:2]=C/[CH2:1][OH:5].C[C:4](C)=[S:3]
bonds: broken C2–S3, C4–O5; formed C1–O5
barrier: 62 ± 1 kcal/mol
reaction energy: 22 ± 1 kcal/mol

reactant: CCC(SC(C)(C)[OH:3])[CH:2]=[CH2:1]
product: CCC1SC(C)(C)[O:3][CH2:1][CH2:2]1
bonds: broken O3–H4; formed C1–O3, C2–H4
barrier: 65 ± 1 kcal/mol
reaction energy: -12 ± 1 kcal/mol

reactant: C=CC(CC)S[C:1](C)([CH3:2])[OH:3]
product: C=CC(CC)S[C:1](C)=[O:3].[CH4:2]
bonds: broken C1–C2, O3–H4; formed C2–H4
barrier: 89 ± 1 kcal/mol
reaction energy: 1 ± 1 kcal/mol


reactant: CN[C@H](CO)[C@@:1](OC)([OH:2])[SH:3]
product: CNC(CO)[C:1](OC)=[O:2].[SH2:3]
bonds: broken C1–S3, O2–H4; formed S3–H4
barrier: 34 ± 1 kcal/mol
reaction energy: -6 ± 1 kcal/mol

reactant: CN[C@H](CO)[C@@:1](O)([SH:2])[O:3]C
product: CNC(CO)[C:1](O)=[S:2].C[OH:3]
bonds: broken C1–O3, S2–H4; formed O3–H4
barrier: 38 ± 1 kcal/mol
reaction energy: 7 ± 1 kcal/mol

reactant: CN[C@H](CO)[C@:1](S)([OH:2])[O:3]C
product: CNC(CO)[C:1](S)=[O:2].C[OH:3]
bonds: broken C1–O3, O2–H4; formed O3–H4
barrier: 51 ± 1 kcal/mol
reaction energy: 6 ± 1 kcal/mol


reactant: CC[CH2:1]C1=[N:2]CCC1
product: CC/[CH:1]=C1\CCC[NH:2]1
bonds: broken C1–H3; formed N2–H3
barrier: 72 ± 1 kcal/mol
reaction energy: 8 ± 1 kcal/mol

reactant: CCC[C:1]1=N[CH2:2][CH2:3]C1
product: CCC[C:1]1(N=[CH2:2])C[CH2:3]1
bonds: broken C2–C3; formed C1–C3
barrier: 76 ± 2 kcal/mol
reaction energy: 32 ± 1 kcal/mol

reactant: CCC[C:1]1=N[CH2:2][CH2:3][CH2:4]1
product: CCC[CH:1](N=[CH2:2])[CH:4]=[CH2:3]
bonds: broken C2–C3, C4–H5; formed C1–H5
barrier: 92 ± 1 kcal/mol
reaction energy: 27 ± 1 kcal/mol

reactant: CCCC1=N[CH2:1][CH2:2][CH2:3]1
product: CCCC(/N=[CH:1]\[CH3:2])=[CH2:3]
bonds: broken C1–H4, C2–C3; formed C2–H4
barrier: 93 ± 1 kcal/mol
reaction energy: 19 ± 1 kcal/mol

reactant: CCCC1=N[CH2:1][CH2:2][CH2:3]1
product: CCC/C(N=[CH2:1])=[CH:3]/[CH3:2]
bonds: broken C1–C2, C3–H4; formed C2–H4
barrier: 95 ± 1 kcal/mol
reaction energy: 22 ± 1 kcal/mol


reactant: ClC#C[C@@H]1[C@@H:2]([OH:1])[NH:3]1
product: ClC#CC([CH:2]=[O:1])[NH2:3]
bonds: broken O1–H4, C2–N3; formed N3–H4
barrier: 43 ± 1 kcal/mol
reaction energy: -15 ± 1 kcal/mol

reactant: O[C@@H:1]1N[C@H:2]1C#[C:3]Cl
product: O[C:1]N[CH:2]=C=[CH:3]Cl
bonds: broken C1–C2, C1–H4; formed C3–H4
barrier: 73 ± 1 kcal/mol
reaction energy: -1 ± 1 kcal/mol


reactant: C=C1CC(=O)N=[C:1]=C1[CH3:2]
product: C=C1CC(=O)N=[CH:1]C1=[CH2:2]
bonds: broken C2–H3; formed C1–H3
barrier: 51 ± 1 kcal/mol
reaction energy: -36 ± 1 kcal/mol

reactant: C=C1C[C:1](=[O:2])N=[C:3]=C1[CH3:4]
product: C=C1C[C:1]2([OH:2])N=[C:3]2C1=[CH2:4]
bonds: broken C4–H5; formed C1–C3, O2–H5
barrier: 58 ± 1 kcal/mol
reaction energy: 28 ± 1 kcal/mol